CC(=N)CO with 9 partners: lowest calculated barriers found (electronic energies, gas phase; reactants and products apart)

| partner | products | barrier (kcal/mol) | reaction energy (kcal/mol) |
|---|---|---|---|
| acetic acid | CC(=O)OC(C)(N)CO | 12.3 ± 0.6 | -13.0 ± 0.6 |
| isoprene | CC1=CCNC(C)(CO)C1 | 26.2 ± 0.7 | -29.1 ± 0.7 |
| phosphaethene | CP/N=C(\C)CO | 29.5 ± 0.5 | -32.2 ± 0.5 |
| furan | C[C@@]1(CO)N[C@H]2C=C[C@@H]1O2 | 33.3 ± 0.7 | 0.4 ± 0.7 |
| hydroxyborane | BOC(C)(N)CO | 37.1 ± 0.5 | -10.0 ± 0.5 |
| phosphine | CC(N)(P)CO | 37.6 ± 0.5 | -14.0 ± 0.4 |
| water | CC(N)(O)CO | 39.2 ± 0.4 | -12.3 ± 0.4 |
| hydrogen bromide | CC(=N)CBr.O | 45.0 ± 0.4 | -5.3 ± 0.5 |
| 1,3-butadiene | C/C=C\CCC(=N)CO | 49.8 ± 2.1 | -19.8 ± 0.6 |